Calculated relative energies of isomers, kcal/mol (gas phase, electronic energies; best shapes found; from a machine-learned potential, ±0.5 kcal/mol)

| isomer | energy |
|---|---|
| O=CC1(F)CCOC1 | 0 |
| COC(=O)C1(F)CC1 | 1 |
| CO[C@H]1C[C@]1(F)C=O | 27 |
| COCCC(F)=C=O | 33 |

| isomer | energy |
|---|---|
| CC(C)(C)C1=CCOC1=O | 0 |
| CC(C)(C)C1C=COC1=O | 6 |
| CC(C)(C)C1CC(=O)C1=O | 26 |
| CC(C)(C)C(=C=O)CC=O | 29 |
| CC1(C)CC1(C=O)CC=O | 31 |
| CC(C)(C)C(=C=O)/C=C\O | 33 |
| CC(C)(C)C(=C=O)/C=C/O | 35 |
| CC(C)(C)C1(C=O)CC1=O | 45 |

| isomer | energy |
|---|---|
| CC#CC(F)(F)F | 0 |
| C=C=C(F)C(F)F | 16 |
| CC(F)=C=C(F)F | 17 |
| CC1=C(F)C1(F)F | 27 |
| CC1(F)C(F)=C1F | 41 |

| isomer | energy |
|---|---|
| O=C1CS(=O)(=O)CC1B(O)O | 0 |
| CS(=O)(=O)CC(=C=O)B(O)O | 9 |
| COB(O)C(=C=O)CS(=O)O | 28 |
| C=S1(=O)CC(B(O)O)C(=O)O1 | 40 |
| CS1(=O)=CC(B(O)O)C(=O)O1 | 47 |
| C=S(=O)(O)CC(=C=O)B(O)O | 55 |